Loss of methanethiol: 7 computed examples (gas phase, no zero-point energy; products apart; closed-shell steps only; ±0.6 kcal/mol)

reaction energy in kcal/mol
C=NC/C(CF)=N/C(N)SC>>C=NC/C(CF)=N/C=N.CS  14.7
B/C(O)=N/C(O)SC>>B/C(O)=N/C=O.CS  5.3
B/C(O)=N/C(O)SC>>BC(=O)/N=C\O.CS  5.1
B/C(O)=N/C(O)SC>>BC(=O)/N=C/O.CS  13.8
CCOCC(C)SC>>C=CCOCC.CS  25.4
CCOCC(C)SC>>C/C=C\OCC.CS  20.4
CSC1(S)CCOC1>>CS.S=C1CCOC1  18.2